Calculated barriers for different R in [R]CC(O)CC#C (gas phase, electronic energies; closed-shell steps only; lowest routes found; machine-learned potential)

R = dimethylphosphino: C#CCC(O)CP(C)C → C#CCC=O.CP(C)C

barrier, kJ/mol
C#CCC(O)CP(C)C → C#CCC=O.CP(C)C: 379 ± 3
C#CCC(C)O → C.C#CCC=O: 381 ± 1
C#CCC(O)CC(C)(C)C → C#CCC=O.CC(C)(C)C: 383 ± 2
C#CCC(O)Cc1ccc(F)cc1 → C#CCC=O.Cc1ccc(F)cc1: 385 ± 4
C#CCC(O)CC(=O)OC → C#CCC=O.COC(C)=O: 394 ± 2
C#CCC(O)COC(C)=O → C#CCC=O.COC(C)=O: 414 ± 2